Computed reactions and their energies (electronic energies, gas phase; reactants and products apart; from a machine-learned potential, ±0.8 kcal/mol)

Reactant: FB(F)F.O=C=NCO
Product: OC/N=C(\F)OB(F)F
Reaction energy: +14.0 kcal/mol

Reactant: FB(F)F.O=C=NCO
Product: OC/N=C(/F)OB(F)F
Reaction energy: +15.2 kcal/mol

Reactant: FB(F)F.O=C=NCO
Product: C=NC(=[OH+])O[B-](F)(F)F
Reaction energy: -13.5 kcal/mol

* * *

Reactant: CP(C)CN=C=O.FB(F)F
Product: CP(C)CN(C#[O+])[B-](F)(F)F
Reaction energy: -7.1 kcal/mol

Reactant: CP(C)CN=C=O.FB(F)F
Product: CP(C)C/N=C(\F)OB(F)F
Reaction energy: +13.2 kcal/mol

Reactant: CP(C)CN=C=O.FB(F)F
Product: CP(C)C(N=C=O)B(F)F.F
Reaction energy: +31.8 kcal/mol

Reactant: CP(C)CN=C=O.FB(F)F
Product: CP(C)OC1=[N+]([B-](F)(F)F)C1
Reaction energy: +19.0 kcal/mol

* * *

Reactant: CC(=O)OCN=C=O.FB(F)F
Product: CC(=O)F.O=C=NCOB(F)F
Reaction energy: +11.5 kcal/mol

Reactant: CC(=O)OCN=C=O.FB(F)F
Product: CC1(F)OCN=C(OB(F)F)O1
Reaction energy: +10.1 kcal/mol

* * *

Reactant: FB(F)F.O=C=NCC(F)(F)F
Product: O=C(F)N(CC(F)(F)F)B(F)F
Reaction energy: -1.8 kcal/mol

Reactant: FB(F)F.O=C=NCC(F)(F)F
Product: FB(F)O/C(F)=N/CC(F)(F)F
Reaction energy: +12.7 kcal/mol

Reactant: FB(F)F.O=C=NCC(F)(F)F
Product: FB(F)O/C(F)=N\CC(F)(F)F
Reaction energy: +13.3 kcal/mol

* * *

Reactant: C[Si](C)(C)CN=C=O.FB(F)F
Product: C[Si](C)(C)C/N=C(\F)OB(F)F
Reaction energy: +10.9 kcal/mol

Reactant: C[Si](C)(C)CN=C=O.FB(F)F
Product: C[Si]1(C)C[NH+]=C(O[B-](F)(F)F)C1
Reaction energy: -32.9 kcal/mol

* * *

Reactant: FB(F)F.O=C=NCc1cccs1
Product: FB(F)O/C(F)=N/Cc1cccs1
Reaction energy: +13.5 kcal/mol